Loss of hydrogen bromide, calculated barrier and reaction energy (gas phase, no zero-point energy; products apart; closed-shell steps only)

(barrier, reaction energy; kcal/mol)
C=C(Br)C(=S)OC → Br.C#CC(=S)OC: 79.2 ± 0.5, 33.9 ± 0.5
C[C@]1(O)CC[C@@]1(O)Br → Br.CC1(O)CCC1=O: 35.4 ± 0.6, 11.2 ± 0.6
C=C(N(N)Cl)C(C)(Br)CC → Br.C=C(/C(C)=C/C)N(N)Cl: 45.0 ± 0.7, 15.2 ± 0.7
CC(=C=S)C(C)(C)Br → Br.C=C(C)C(C)=C=S: 32.8 ± 0.6, 18.5 ± 0.6
Cc1ocnc1C(C)(Br)C=S → Br.C=C(C=S)c1ncoc1C: 40.0 ± 0.8, 15.9 ± 0.8
C=C1CC(C)=C(F)C1(Br)N=O → Br.C=C1C=C(C)C(F)=C1N=O: 36.8 ± 2.1, 9.2 ± 0.8